Easiest reactions found, calculated (gas phase, electronic energies; reactants and products apart; closed-shell steps only)

**CC[C@]1(N=C=S)[C@@H](C)[C@H]1C**
- C=CC(C)/C(CC)=N\C=S: barrier 44.0 ± 0.7 kcal/mol   ΔE = 12.8 ± 0.7 kcal/mol
- C=C[C@H](C)[C@@]1(CC)NC1=S: barrier 65.3 ± 0.7 kcal/mol   ΔE = 29.7 ± 0.7 kcal/mol

**C/C=C1\CCC(=O)O1**
- CC1C(=O)CCC1=O: barrier 67.7 ± 0.3 kcal/mol   ΔE = -1.7 ± 0.3 kcal/mol
- CC#CCCC(=O)O: barrier 80.4 ± 0.4 kcal/mol   ΔE = 18.7 ± 0.3 kcal/mol
- C/C=C1\CC=C(O)O1: barrier 80.6 ± 0.3 kcal/mol   ΔE = 23.8 ± 0.4 kcal/mol
- CCC(=O)CC=C=O: barrier 85.4 ± 0.3 kcal/mol   ΔE = 19.6 ± 0.3 kcal/mol
- CC=C=CCC(=O)O: barrier 90.7 ± 0.3 kcal/mol   ΔE = 21.8 ± 0.3 kcal/mol

**C=NSC/N=C(\C)Br**
- C=NC(C)(Br)CN=S: barrier 34.7 ± 0.6 kcal/mol   ΔE = 15.1 ± 2.1 kcal/mol
- C=C(Br)N1CNSC1: barrier 40.2 ± 0.6 kcal/mol   ΔE = -1.8 ± 0.6 kcal/mol
- C=NSC(C)(Br)N=C: barrier 46.3 ± 0.6 kcal/mol   ΔE = 3.5 ± 0.6 kcal/mol
- C=NC(=C)Br.C=NS: barrier 53.9 ± 0.6 kcal/mol   ΔE = 32.7 ± 0.6 kcal/mol

**C/C(S)=C1\CN1.CON1COC1**
- CON1CO[C@H]1[C@]1([C@H](C)S)CN1: barrier 87.2 ± 0.9 kcal/mol   ΔE = -36.8 ± 0.8 kcal/mol

**C[C@H](N)[C@](C)(F)S**
- CC(=S)C(C)N.F: barrier 46.0 ± 0.5 kcal/mol   ΔE = 12.7 ± 0.5 kcal/mol
- C=C(S)C(C)N.F: barrier 49.2 ± 0.5 kcal/mol   ΔE = 16.3 ± 0.5 kcal/mol
- C/C(N)=C(\C)S.F: barrier 55.9 ± 0.5 kcal/mol   ΔE = 10.2 ± 0.5 kcal/mol
- C=C(F)C(C)N.S: barrier 69.5 ± 0.5 kcal/mol   ΔE = 24.6 ± 0.5 kcal/mol
- CC(F)=S.CCN: barrier 73.6 ± 0.5 kcal/mol   ΔE = 21.8 ± 0.5 kcal/mol

**C/C=C/OC#CCl**
- CC1C=[O+][C-]=C1Cl: barrier 43.0 ± 0.5 kcal/mol   ΔE = 13.2 ± 0.5 kcal/mol
- C/C=C/C(Cl)=C=O: barrier 51.5 ± 2.1 kcal/mol   ΔE = -44.8 ± 0.5 kcal/mol
- C=CC1O/C1=C\Cl: barrier 59.5 ± 0.5 kcal/mol   ΔE = -17.4 ± 0.5 kcal/mol